Computed activation energies (gas phase, no zero-point energy; closed-shell steps only)

**C[C@H](O)[C@@](C)(Cl)Br**
- C=C(Br)C(C)O.Cl: activation energy 208 ± 2 kJ/mol  (loss of hydrogen chloride)
- Br.C/C(O)=C(\C)Cl: activation energy 217 ± 2 kJ/mol  (loss of hydrogen bromide)
- CC(C)(Cl)C(O)Br: activation energy 260 ± 2 kJ/mol
- C/C(O)=C(/C)Br.Cl: activation energy 261 ± 2 kJ/mol  (loss of hydrogen chloride)
- CC(C)(Br)C=O.Cl: activation energy 262 ± 2 kJ/mol  (loss of hydrogen chloride)
- C[C@H](O)[C@@H](Cl)CBr: activation energy 276 ± 2 kJ/mol
- C=CC(C)(Cl)Br.O: activation energy 314 ± 2 kJ/mol  (loss of water)


**C=C(/C=C/F)OC**
- C=C=CCF.C=O: activation energy 289 ± 2 kJ/mol  (loss of formaldehyde)
- CCC(=O)/C=C/F: activation energy 316 ± 2 kJ/mol  ([1,3] shift of a group)


**C=C(CO)C(S)C=O**
- C=C1CO[C@H](O)[C@@H]1S: activation energy 150 ± 2 kJ/mol
- C=C(CO)[C@H]1S[C@@H]1O: activation energy 156 ± 2 kJ/mol
- C=C1CO[C@H](O)[C@H]1S: activation energy 157 ± 2 kJ/mol
- C[C@]1(CO)S[C@@H]1C=O: activation energy 227 ± 2 kJ/mol
- C=C(CO)/C(S)=C/O: activation energy 290 ± 3 kJ/mol  ([1,3] hydrogen shift)
- C[C@]1([C@H](S)C=O)CO1: activation energy 292 ± 2 kJ/mol
- C=C(C=S)CO.C=O: activation energy 316 ± 2 kJ/mol  (loss of formaldehyde)
- C=CC(S)C=O.C=O: activation energy 395 ± 2 kJ/mol  (loss of formaldehyde)


**C[C@]12CO[C@H](C1)[C@](N)(S)C2=O**
- C[C@]12CO[C@H](C1)[C@]([NH3+])([S-])C2=O: activation energy 115 ± 3 kJ/mol  ([1,3] hydrogen shift)
- C[C@]12CO[C@H](C1)C(=N)C2=O.S: activation energy 185 ± 3 kJ/mol  (loss of hydrogen sulfide)
- C[C@]1(C=O)CO[C@@H](C(N)=S)C1: activation energy 269 ± 3 kJ/mol
- C[C@@H]1CO[C@@H](C(=[NH2+])C([O-])=S)C1: activation energy 309 ± 3 kJ/mol
- C[C@]1(CO)C=C[C@](N)(S)C1=O: activation energy 346 ± 3 kJ/mol
- CC1(C(=O)C(=N)S)CCOC1: activation energy 404 ± 3 kJ/mol


**COCC(C)(N)C=O**
- C=O.CO/C=C(\C)N: activation energy 294 ± 2 kJ/mol  (loss of formaldehyde)
- COCC(C)=N.[C-]#[O+].[H][H]: activation energy 316 ± 3 kJ/mol
- CNC(C)(C=O)CO: activation energy 321 ± 2 kJ/mol
- CC(=N)C=O.COC: activation energy 454 ± 2 kJ/mol


**NB(N)C1(Br)CC1**
- C=C(CBr)B(N)N: activation energy 219 ± 9 kJ/mol
- N=[B-]([NH3+])C1(Br)CC1: activation energy 249 ± 2 kJ/mol  ([1,3] hydrogen shift)
- C/C=C(/Br)B(N)N: activation energy 270 ± 9 kJ/mol
- C=CC(Br)B(N)N: activation energy 273 ± 9 kJ/mol
- Br.NB(N)C1=CC1: activation energy 273 ± 2 kJ/mol  (loss of hydrogen bromide)